NCCBr with 14 partners: lowest computed barriers found (gas phase, electronic energies; relative to separate molecules; products apart, ions in contact; closed-shell steps only)

formonitrile oxide: O/N=C\NCCBr, barrier 78 ± 2 kJ/mol, ΔE -139 ± 2 kJ/mol
ozone: OOONCCBr, barrier 90 ± 9 kJ/mol, ΔE -77 ± 2 kJ/mol
nitrone: CN(O)CNCCBr, barrier 114 ± 2 kJ/mol, ΔE -69 ± 2 kJ/mol
phosphaethene: CPNCCBr, barrier 117 ± 2 kJ/mol, ΔE -138 ± 2 kJ/mol
formic acid: OC(O)NCCBr, barrier 140 ± 2 kJ/mol, ΔE -8 ± 2 kJ/mol
silane: [H][H].[SiH3]NCCBr, barrier 185 ± 1 kJ/mol, ΔE -27 ± 1 kJ/mol
N,N-dimethylvinylamine: C=C[NH2+]C(C)N(C)C.[Br-], barrier 189 ± 3 kJ/mol, ΔE -35 ± 3 kJ/mol
hydrogen bromide: C=[NH2+].CBr.[Br-], barrier 205 ± 2 kJ/mol, ΔE 44 ± 2 kJ/mol
hydroxylamine: NCC[NH+](O)[H-]Br, barrier 208 ± 2 kJ/mol, ΔE -17 ± 2 kJ/mol
hydrogen cyanide: N=CNCCBr, barrier 219 ± 2 kJ/mol, ΔE -69 ± 2 kJ/mol
hydroxyborane: NC([BH2-][OH2+])CBr, barrier 225 ± 2 kJ/mol, ΔE 41 ± 2 kJ/mol
methyl vinyl ether: COC(C)NCCBr, barrier 233 ± 2 kJ/mol, ΔE -79 ± 2 kJ/mol
hydrogen chloride: ClCCBr.N, barrier 235 ± 2 kJ/mol, ΔE -12 ± 2 kJ/mol
methanethiol: Br.CSCCN, barrier 241 ± 2 kJ/mol, ΔE -9 ± 2 kJ/mol